Easiest reactions found, calculated (electronic energies, gas phase; reactants and products apart; closed-shell steps only; from a machine-learned potential)

product, barrier, reaction energy (kcal/mol)

# C=CC(=C)C.NCc1ccc(F)cc1
C/C=C(\C)Cc1cc(F)ccc1CN	76 ± 1	-23 ± 1
# C=CC(=C)C.CP(C)CN
C=C(C)C(C)P(=C)(C)CN	55 ± 2	6 ± 1
C/C=C(/C)CCP(C)CN	59 ± 2	-19 ± 1
C=C(C)C(C)NCP(C)C	59 ± 1	-15 ± 1
# C=C(C)CN.C=CC(=C)C
C=CC(C)(C)C/C(C)=C\N	38 ± 1	-24 ± 1
C=C(CN)CC(C)C(=C)C	38 ± 1	-18 ± 1
C=CC(C)(C)CC(=C)CN	41 ± 1	-17 ± 1
# C=CC(=C)C.NC[SiH3]
C/C=C(/C)C[SiH2]CN	34 ± 1	-32 ± 1
CC(C)=CC[SiH2]CN	36 ± 1	-30 ± 1
C/C=C(\C)C[SiH2]CN	54 ± 1	-30 ± 1
C=C(C)C(C)[SiH2]CN	54 ± 1	-28 ± 1
# C=CC(=C)C.COCN
C=CC(C)C.COC=N	47 ± 2	-10 ± 1
C=C(C)CCNCOC	57 ± 1	-13 ± 1
C=C(C)C(C)NCOC	60 ± 1	-14 ± 1
C=CC(C)(C)NCOC	61 ± 1	-13 ± 1
C=CC(C)(CN)COC	67 ± 1	-14 ± 1
C/C=C(\C)CNCOC	68 ± 1	-15 ± 1
C=C(C)[C@@H](C)[C@@H](N)OC	90 ± 1	-23 ± 1
# CC(=O)CCN.CS
CSC(C)(O)CCN	38 ± 1	-13 ± 1
CSOC(C)CCN	78 ± 2	9 ± 1
# CS.NCOC(F)(F)F
CNCOC(F)(F)F.S	80 ± 1	4 ± 1
# CS.NCC(=O)O
CSC(O)(O)CN	42 ± 1	-1 ± 1
CSC(=O)CN.O	43 ± 1	2 ± 1
NCC(O)(O)CS	80 ± 1	-4 ± 1
COC(O)(S)CN	86 ± 1	12 ± 1